Computed activation energies (gas phase, no zero-point energy; closed-shell steps only; from a machine-learned potential, ±0.4 kcal/mol)

# COC(N)(C=S)CO

| product | barrier (kcal/mol) | kind |
|---|---|---|
| COC([S-])C(=[NH2+])CO | 22.1 | [1,2] shift of a group |
| CO.NC(=C=S)CO | 61.0 | loss of methanol |

# CCc1oc(C)cc1O

| product | barrier (kcal/mol) | kind |
|---|---|---|
| CCC1OC(C)=CC1=O | 67.0 | [1,3] hydrogen shift |
| C.C=C1OC(C)=CC1=O | 70.7 | loss of methane |
| C/C=C1\OC(C)C=C1O | 81.5 | [1,5] hydrogen shift |
| CC1C=C(O)C2(CC2)O1 | 81.6 |  |
| C=C=C/C(O)=C(\O)CC | 86.4 |  |